Addition, calculated (electronic energies, gas phase; relative to separate molecules; closed-shell steps only; machine-learned potential)

(barrier, reaction energy; eV)
NC(=O)/N=C\F.NC1=CNS1 | NC1=CN(C(F)/N=C(/N)O)S1 | 0.15 ± 0.03 | -0.64 ± 0.03
C/C(BO)=C/N.OCC1=CC1S | C[C@](BO)(C=N)[C@H]1[C@@H](S)[C@@H]1CO | 0.76 ± 0.04 | -1.96 ± 0.04
CC(=O)/N=C/S.O=c1o[nH]nc1Cl | CC(=O)N(C=S)C1(O)ONN=C1Cl | 0.77 ± 0.04 | -0.16 ± 0.04
CC#CPCC.OC(O)C1=NC1 | C=C=C(PCC)C1(C(O)O)CN1 | 0.95 ± 0.04 | -1.34 ± 0.04
CSC#CN=O.S=CC1CN1 | C[S+]=C=C=NO[C@H]([S-])[C@H]1CN1 | 0.96 ± 0.09 | 0.46 ± 0.09
BrC1=CONC1.O=CCC#CF | O=CC=C=C(F)C1(Br)CNOC1 | 1.02 ± 0.04 | -1.86 ± 0.04
C#C[C@H]1S[C@H]1O.OCC1(O)C=C1 | OC[C@]1(O)C[C@@H]1C=C=C1S[C@H]1O | 1.09 ± 0.04 | -1.84 ± 0.04
C=C(Cl)C(C)F.O=C1[C@@H]2CS[C@H]12 | C/C(F)=C(\Cl)C[C@@]1(O)[C@H]2SC[C@H]21 | 1.14 ± 0.04 | -1.28 ± 0.04
CC1=C(S)PC1.CCCCC=N | CCCCCNC1(C)CPC1=S | 1.16 ± 0.04 | -0.68 ± 0.04
Nn1oooc(=O)o1.O=NCCCO | NN1OOOC(O)(OCCCN=O)O1 | 1.45 ± 0.04 | -0.40 ± 0.04
FC1(Cl)C=CC1.Fn1osoc(=S)o1 | FN1OSO[C@](S)([C@@H]2C=C[C@]2(F)Cl)O1 | 1.47 ± 0.04 | -0.79 ± 0.04
CC1=CC1CS.CN1CC1=O | CC1=C(CS)[C@H]1O[C@@H]1CN1C | 1.64 ± 0.03 | -0.68 ± 0.03
ClC1=CCSS1.NC(O)C=O | N[C@H](O)[C@H](O)[C@]1(Cl)C=CSS1 | 1.71 ± 0.04 | -0.89 ± 0.03
C/C=C/C=C=O.CC1=NC(O)C1 | C=C1C[C@H](O)N1[C@H](C=C=O)CC | 1.77 ± 0.04 | -0.67 ± 0.04
C#CC(=C)Br.C=C/C(N)=C/C | C=C=C(Br)CN/C(C=C)=C\C | 1.78 ± 0.04 | -0.73 ± 0.03
C1=NSCS1.CN/C=N/CCl | C/N=C\N(CCl)C1NSCS1 | 1.78 ± 0.03 | 0.04 ± 0.03
CC(=O)/C=C\S.CPC1(C)CS1 | C/C(=C/CS)OP(C)C1(C)CS1 | 1.80 ± 0.09 | -0.93 ± 0.04
CSN(O)C=O.P/N=C\CS | CSN(O)COC(CS)N=P | 1.87 ± 0.04 | 0.24 ± 0.03
C/N=C/CF.C=C1CC(F)C1 | CN(/C=C/F)[C@@]1(C)C[C@H](F)C1 | 1.90 ± 0.04 | -0.79 ± 0.03
C/C=C(\Cl)N1NS1.ON(Cl)CS | CCC(Cl)(SCN(O)Cl)N1NS1 | 2.04 ± 0.09 | -0.82 ± 0.04
C=C1CC(N)=N1.N#COC(=O)S | C=C1CC(NC(=N)OC(=O)S)=N1 | 2.27 ± 0.04 | -1.23 ± 0.04
CC(O)/C=C\F.O=C1NC1NO | C[C@H](O)C[C@H](F)ON[C@@H]1NC1=O | 2.33 ± 0.04 | -1.00 ± 0.04
C/C=C/C=C=O.CC1=NC(O)C1 | C[C@H](/C=C\C=O)CC1=N[C@@H](O)C1 | 2.38 ± 0.09 | -0.85 ± 0.04
CC(C)/N=C\S.Oc1n[nH]nc1F | CC(C)=N[C@H](S)[C@@]1(F)NNN=C1O | 2.39 ± 0.04 | -0.03 ± 0.04
C/C(S)=N/O.O=C1NCOS1 | C[C@](S)(N=O)O[C@H]1NCOS1 | 3.18 ± 0.03 | 1.34 ± 0.03